Calculated reactions, lowest barriers found (electronic energies, gas phase; products apart; from a machine-learned potential, ±2 kJ/mol)

**CC1=CSCC1(O)Cl**
- CC1=CSCC1=O.Cl: Ea = 77 kJ/mol, reaction energy +4 kJ/mol  (loss of hydrogen chloride)
- Cc1cscc1O.Cl: Ea = 104 kJ/mol, reaction energy +8 kJ/mol  (loss of hydrogen chloride)
- C/C(C=S)=C(\O)CCl: Ea = 220 kJ/mol, reaction energy +61 kJ/mol
- C[C@@H]1C=[S+]C[C@]1([O-])Cl: Ea = 254 kJ/mol, reaction energy +200 kJ/mol  ([1,3] hydrogen shift)
- CC1=C(Cl)CSC1O: Ea = 282 kJ/mol, reaction energy +8 kJ/mol  ([1,3] shift of a group)
- C/C(C=S)=C(\Cl)CO: Ea = 331 kJ/mol, reaction energy +92 kJ/mol